Computed reactions, easiest found (electronic energies, gas phase; reactants and products apart)

Reactions of BC.NCc1ccccc1
→ CBC1C=C(CN)C=CC1: Ea = 69 ± 3 kJ/mol, energy change 9 ± 3 kJ/mol
→ CBC1(CN)C=CC=CC1: Ea = 71 ± 3 kJ/mol, energy change 18 ± 3 kJ/mol
→ CBC1C=CCC=C1CN: Ea = 159 ± 3 kJ/mol, energy change -2 ± 3 kJ/mol
→ CB[C@@H]1C=C[C@@H](CN)C=C1: Ea = 161 ± 3 kJ/mol, energy change 6 ± 3 kJ/mol
→ CBC1C=CCC(CN)=C1: Ea = 167 ± 3 kJ/mol, energy change 0 ± 3 kJ/mol
→ CBC1(CN)C=CCC=C1: Ea = 172 ± 3 kJ/mol, energy change 8 ± 3 kJ/mol
→ BCC1(CN)C=CCC=C1: Ea = 241 ± 3 kJ/mol, energy change 58 ± 3 kJ/mol
→ BC[C@@H]1C=C[C@@H](CN)C=C1: Ea = 242 ± 3 kJ/mol, energy change 57 ± 3 kJ/mol
→ BCC1C=CCC=C1CN: Ea = 243 ± 3 kJ/mol, energy change 54 ± 3 kJ/mol
Reactions of BC.CN
→ CBCN.[H][H]: Ea = 95 ± 1 kJ/mol, energy change 11 ± 1 kJ/mol
→ BCN.C: Ea = 130 ± 1 kJ/mol, energy change 4 ± 1 kJ/mol
Reactions of BC.CC(C)CN
→ CBC(C)(C)CN.[H][H]: Ea = 103 ± 2 kJ/mol, energy change 13 ± 2 kJ/mol
→ BC(N)C(C)C.C: Ea = 127 ± 2 kJ/mol, energy change 2 ± 2 kJ/mol
→ BC(C)(C)CN.C: Ea = 132 ± 2 kJ/mol, energy change 4 ± 2 kJ/mol
→ BCC(C)CN.C: Ea = 139 ± 2 kJ/mol, energy change -5 ± 2 kJ/mol
Reactions of BC.NCc1cccs1
→ C[BH-]1C2CC=C(CN)[S+]12: Ea = 35 ± 3 kJ/mol, energy change -87 ± 3 kJ/mol
Reactions of BC.NCCc1ccccc1
→ CB[C@H]1C=CC=C[C@@H]1CCN: Ea = 72 ± 3 kJ/mol, energy change 19 ± 3 kJ/mol
→ CBC1C=CC(CCN)=CC1: Ea = 76 ± 3 kJ/mol, energy change 16 ± 3 kJ/mol
→ CBC1C=C(CCN)C=CC1: Ea = 79 ± 3 kJ/mol, energy change 9 ± 3 kJ/mol
→ BCC1C=CCC(CCN)=C1: Ea = 243 ± 3 kJ/mol, energy change 57 ± 3 kJ/mol
→ CBC1CC=CC=C1CCN: Ea = 376 ± 3 kJ/mol, energy change 2 ± 3 kJ/mol
Reactions of BC.NCB(O)O
→ C[BH-]1[NH2+]C1B(O)O.[H][H]: Ea = 129 ± 2 kJ/mol, energy change -41 ± 2 kJ/mol